Computed reactions and their energies (gas phase, electronic energies; reactants and products apart; from a machine-learned potential, ±0.7 kcal/mol)

reaction, reaction energy (kcal/mol)
BO.c1c[nH]c(-c2cccs2)c1 >> OB[C@H]1C=C[C@H](c2ccc[nH]2)S1  -13
BO.c1c[nH]c(-c2cccs2)c1 >> OB[C@H]1C=C[C@H](c2cccs2)N1  0
BO.c1c[nH]c(-c2cccs2)c1 >> OBC1(c2ccc[nH]2)C=CCS1  -13
BO.c1c[nH]c(-c2cccs2)c1 >> BO[C@H]1C=CS[C@@H]1c1ccc[nH]1  +8
BO.c1c[nH]c(-c2cccs2)c1 >> OBC1C=CN/C1=C1\CC=CS1  +5
BO.c1c[nH]c(-c2cccs2)c1 >> OBC1C=CS/C1=C1\CC=CN1  +6
BO.N#CCc1ccc[nH]1 >> OB/N=C/Cc1ccc[nH]1  -30
BO.N#CCc1ccc[nH]1 >> N#CCC1=CC(BO)CN1  -9
BO.N#CCc1ccc[nH]1 >> N#CC[C@H]1C=C[C@H](BO)N1  -7
BO.N#CCc1ccc[nH]1 >> BOC1CC=C(CC#N)N1  +6
BO.ClCc1ccc[nH]1 >> OBC1(CCl)CC=CN1  -7
BO.ClCc1ccc[nH]1 >> OBn1cccc1CCl.[H][H]  -20
BO.ClCc1ccc[nH]1 >> OB[C@H]1C=C[C@H](CCl)N1  -7
BO.ClCc1ccc[nH]1 >> OBC1(CCl)C=CCN1  -3
BO.ClCc1ccc[nH]1 >> BOC1CC=C(CCl)N1  +6
BO.N#Cc1ccc(-c2ccc[nH]2)cc1 >> N#CC1=CC(BO)C(c2ccc[nH]2)=CC1  -2
BO.N#Cc1ccc(-c2ccc[nH]2)cc1 >> N#CC1=CCC(c2ccc[nH]2)=CC1BO  -1
BO.N#Cc1ccc(-c2ccc[nH]2)cc1 >> BOC1CC=C(c2ccc(C#N)cc2)N1  +5
BO.Nc1ccc[nH]1 >> Nc1cccn1BO.[H][H]  -21
BO.Nc1ccc[nH]1 >> N[C@H]1C=C[C@H](BO)N1  -5
BO.Nc1ccc[nH]1 >> NC1(BO)C=CCN1  -6
BO.Brc1ccc[nH]1 >> OBC1C=C(Br)NC1  -9
BO.Brc1ccc[nH]1 >> OB[C@H]1C=CN[C@@H]1Br  -17
BO.Brc1ccc[nH]1 >> O[BH-](Br)C1=[NH+]CC=C1  -31
BO.Brc1ccc[nH]1 >> OB[C@H]1C=C[C@H](Br)N1  -13
BO.O=[N+]([O-])c1ccc[nH]1 >> [O-]/[N+](OBO)=C1/CC=CN1  -32
BO.O=[N+]([O-])c1ccc[nH]1 >> [O-]/[N+](O)=C1\NC=CC1BO  -2
BO.O=[N+]([O-])c1ccc[nH]1 >> BOc1ccc[nH]1.O=NO  +6
CC(=O)c1ccc[nH]1.NO >> CC(O)(NO)c1ccc[nH]1  -6
CC(=O)c1ccc[nH]1.NO >> CC(=O)C1=CCC(NO)N1  +3
CC(=O)c1ccc[nH]1.NO >> CC(=O)[C@H]1C=C[C@H](NO)N1  +10
O=Cc1ccc[nH]1.c1c[nH]cn1 >> C1=NC=NC1.O/C=C1/C=CC=N1  +33
O=Cc1ccc[nH]1.c1c[nH]cn1 >> O=C[C@]1([C@@H]2C=NC=N2)CC=CN1  +23
c1c[nH]cn1.c1cc[nH]c1 >> C1=C[C@@H]2N[C@H]1[C@H]1N=CN[C@H]12  +14
c1c[nH]cn1.c1cc[nH]c1 >> C1=CN[C@H]([C@@H]2C=NC=N2)C1  +14
c1c[nH]cn1.c1cc[nH]c1 >> C1=C[C@H]([C@H]2CNC=N2)C=N1  +14
c1c[nH]cn1.c1cc[nH]c1 >> C1=NCN=C1.c1cc[nH]c1  +17
c1c[nH]cn1.c1cc[nH]c1 >> C1=CC(c2c[nH]cn2)NC1  +2
c1c[nH]cn1.c1cc[nH]c1 >> C1=NCNC1c1ccc[nH]1  +3
c1c[nH]cn1.c1cc[nH]c1 >> C1=NCNC1c1cc[nH]c1  +4
Cc1ccc[nH]1.c1c[nH]cn1 >> CC1=C[C@H]2[C@@H](N1)[C@H]1C=N[C@@H]2N1  +18
Cc1ccc[nH]1.c1c[nH]cn1 >> CC1=CC[C@H]([C@H]2C=NC=N2)N1  +12
Cc1ccc[nH]1.c1c[nH]cn1 >> C[C@]12C=C[C@H](N1)[C@@H]1NC=CN12  +32
Cc1ccc[nH]1.c1c[nH]cn1 >> CC1=NC=C[C@H]1[C@@H]1CNC=N1  +10
Cc1ccc[nH]1.c1c[nH]cn1 >> CC1=C[C@H]([C@@H]2CN=CN2)C=N1  +11
Cc1ccc[nH]1.c1c[nH]cn1 >> CC1=C[C@H]([C@H]2CN=CN2)C=N1  +11
Cc1ccc[nH]1.c1c[nH]cn1 >> C=C1NC=C[C@H]1[C@@H]1CN=CN1  +18
Cc1ccc[nH]1.c1c[nH]cn1 >> C=C1NC=C[C@H]1[C@H]1CN=CN1  +19
C=CC(=C)C.FC(F)(F)Oc1ccc[nH]1 >> C=C(C)[C@H]1C[C@@]2(OC(F)(F)F)C=C[C@@H]1N2  -7
C=CC(=C)C.FC(F)(F)Oc1ccc[nH]1 >> C=C(C)CCC1C=CN=C1OC(F)(F)F  -11